Isomers, calculated energies in kcal/mol (gas phase, no zero-point energy; best shapes found; ±0.7 kcal/mol)

C=CCC(CC#N)OC(C)=O < C=C1OCCCC(CC#N)O1 < CC(=O)OC1C=C=NCCC1
0, 18, 27

C/C=C(/O)CCC(=O)Br < CCC(=O)C/C=C(\O)Br < CC[C@]1(O)C[C@H]1C(=O)Br < C/C=C(/O)C/C=C(/O)Br < CC[C@]12C[C@H]1[C@](O)(Br)O2
0, 5, 7, 21, 33